Isomers, calculated energies in kcal/mol (electronic energies, gas phase; best shapes found; machine-learned potential, ±0.6 kcal/mol)

C#CC(C)CC(N)=O < CC=C=COC(C)=N < C=C(N)OC=C=CC
0.0, 22.1, 34.1

C/N=C1/C[C@@H]2C=C[C@H]1C2 < C=N[C@@]12CC=C[C@@H]1[C@@H]2C < C#CCC/C(C=C)=N/C < CNC1=CC=C=CC1C < C/N=C1/CC=C=CC1C < C/N=C1/CC=C2CC21C
0.0, 15.9, 37.4, 42.8, 43.2, 48.4

C=C1O[C@@](C)(Cl)C[C@H]1C < C=C(Cl)C(C)CC(C)=O < C=C(Cl)CC(C)C(C)=O < C#C[C@H](C)C[C@@](C)(O)Cl
0.0, 3.5, 5.2, 27.9

CC#CSC#CC(=O)CC < CC#CSC#CC1(O)CC1 < C/C1=[C-]/[S+]=C=C=C(O)CC1 < C=C=C=[S+]/[C-]=C/C1(O)CC1
0.0, 21.7, 29.2, 58.4

CC1=C(C)C(CN)=CC1 < CC1=C(CN)C=CC1C < CC1(C)C=CC=C1CN < C[C@@]12C[C@@H]1CC=C2CN < C[C@@H]1C(CN)=C[C@H]2C[C@@H]12 < C[C@@H]1C=C[C@]2(CN2)[C@@H]1C
0.0, 2.4, 3.4, 12.3, 13.6, 17.4

C=C(P)C(=O)Cl < C=C(Cl)C(=O)P < P[C@@]12C[C@@]1(Cl)O2
0.0, 9.7, 65.5